Computed reactions and their energies (gas phase, no zero-point energy; closed-shell steps only; from a machine-learned potential, ±0.7 kcal/mol)

From CC(C)(C)[C@H]1[C@H]2[C@@H](CCl)[C@H]21
  CC(C)(C)C1=CC(CCl)C1   ΔE -31 kcal/mol
From COC[C@H]1[C@@H]2[C@H](CO)[C@H]12
  COCC1C=C(CO)C1   ΔE -21 kcal/mol
From FC[C@@H]1[C@H]2[C@@H]1[C@@H]2C(F)(F)F
  FCC1=CC(C(F)(F)F)C1   ΔE -19 kcal/mol